Calculated reactions (electronic energies, gas phase; relative to separate molecules; closed-shell steps only)

C=NC(C)=[C:2]=[O:3].OCCOC[SH:1]>>C=N/C(C)=[C:2](/[S:1]COCCO)[OH:3]
broken S1-H4; formed S1-C2, H4-O3
barrier 33.4 ± 0.8 kcal/mol

C=N[C:2](C)=[C:3]=O.OCCOC[SH:1]>>C=N[CH:2](C)[C:3](=O)[S:1]COCCO
broken S1-H4; formed S1-C3, H4-C2
barrier 36.7 ± 0.8 kcal/mol

CC(N=[CH2:2])=[C:3]=O.OCCOC[SH:1]>>C/C(=N/[CH2:2][S:1]COCCO)[CH:3]=O
broken S1-H4; formed S1-C2, H4-C3
barrier 38.2 ± 0.8 kcal/mol

CC(N=[CH2:2])=[C:3]=O.O[CH2:1]COCS>>C/C(=N/[CH2:2][CH:1](O)COCS)[CH:3]=O
broken C1-H4; formed C1-C2, H4-C3
barrier 50.9 ± 2.2 kcal/mol

CC(N=[CH2:2])=[C:3]=O.O[CH2:1]COCS>>C/C(=N/[CH3:2])[C:3](=O)[CH:1](O)COCS
broken C1-H4; formed C1-C3, H4-C2
barrier 53.0 ± 0.8 kcal/mol

---

CN1N=C1CF.CN[C:1]#C[NH2:2]>>CN1N=C1CF.CN[CH:1]=C=[NH:2]
broken N2-H3; formed C1-H3
barrier 31.7 ± 0.8 kcal/mol

CN1C([CH2:3]F)=[N:2]1.CNC#[C:1]N>>CN[C][CH:1](N)[N:2]1/C(=[CH:3]\F)N1C
broken C3-H4; formed C1-N2, C1-H4
barrier 37.9 ± 0.8 kcal/mol

---

C[C:1]1=CC=[N:2]C1.N=C(F)[C:3]1=[CH:4]C1>>C[C@:1]12C=C[N:2](C1)[C@H:4]1C[C@@:3]21C(=N)F
formed C1-C3, N2-C4
barrier 12.1 ± 0.9 kcal/mol

CC1=CC=[N:1]C1.N=C(F)C1=[CH:2]C1>>CC1=CC=[N+:1]([CH:2]2C/C2=C(\[NH-])F)C1
formed N1-C2
barrier 15.9 ± 0.8 kcal/mol

CC1=C[CH:1]=N[CH2:2]1.F[C:4](C1=CC1)=[NH:3]>>CC1=C[C@@H:1]([C@@:4](F)(C2=CC2)[NH2:3])N=[CH:2]1
broken C2-H5; formed C1-C4, H5-N3
barrier 24.7 ± 0.8 kcal/mol

---

ClC1O[CH:4]=[CH:3]1.FC(C(S)=[O:2])=[CH2:1]>>FC1=C(S)[O:2][C@@H:4]2O[C@@H](Cl)[C@@H:3]2[CH2:1]1
formed C1-C3, O2-C4
barrier 22.6 ± 0.8 kcal/mol

ClC1O[CH:4]=[CH:3]1.FC(C(S)=[O:2])=[CH2:1]>>FC1=C(S)[O:2][C@H:3]2[C@H](Cl)O[C@H:4]2[CH2:1]1
formed C1-C4, O2-C3
barrier 26.4 ± 0.8 kcal/mol

C=C(F)C(=[O:1])[SH:2].ClC1O[CH:4]=[CH:3]1>>C=C(F)C([O:1][C@H:3]1[C@H](Cl)O[CH2:4]1)=[S:2]
broken S2-H5; formed O1-C3, H5-C4
barrier 34.9 ± 0.8 kcal/mol

Cl[CH:3]1C=[CH:4]O1.O=C(S)[C:2](F)=[CH2:1]>>O=C(S)[C@@:2](F)([CH3:1])[C@H:4]1C=[C:3](Cl)O1
broken C3-H5; formed C1-H5, C2-C4
barrier 37.0 ± 0.8 kcal/mol

C=C(F)[C:1](S)=[O:2].Cl[CH:3]1C=[CH:4]O1>>C=C(F)[C@:1](S)([OH:2])[C@H:4]1C=[C:3](Cl)O1
broken C3-H5; formed C1-C4, O2-H5
barrier 46.0 ± 0.8 kcal/mol

---

NC1=C[CH2:2]/C(=N\F)OC1=[CH2:1]>>Nc1c[cH:2]/c(=N\F)oc1[CH3:1]
broken C2-H3; formed C1-H3
barrier 62.4 ± 0.7 kcal/mol

C=[C:1]1C(N)=C[CH2:4]/[C:3](=N\F)[O:2]1>>C=[C:1]=C(N)C=[CH2:4].FN=[C:3]=[O:2]
broken C1-O2, C3-C4
barrier 63.7 ± 0.7 kcal/mol

C=C1O/C(=N/F)[CH2:1][CH:2]=C1N>>C=C1OC([N-]F)=[CH:1][CH2:2]C1=[NH2+]
broken C1-H3; formed C2-H3
barrier 66.2 ± 2.1 kcal/mol

---

CCOCN1[N:3]=C[NH:4]1.C[SiH2][C:1](Cl)=[S:2]>>CCOCN1[N:3]([C:1](Cl)([SiH2]C)[SH:2])C=[N:4]1
broken N4-H5; formed C1-N3, S2-H5
barrier 27.6 ± 0.9 kcal/mol

C[CH2:2][O:3]CN1N=CN1.C[SiH2:1]C(=S)Cl>>C[CH3:2].C[SiH:1](C(=S)Cl)[O:3]CN1N=CN1
broken Si1-H4, C2-O3; formed Si1-O3, H4-C2
barrier 64.2 ± 0.9 kcal/mol

---

C=NC(C)[N:1](/C(C)=[CH:4]\C)[CH2:2][OH:3]>>C=NC(C)/[N:1]=C(\C)[CH2:4]C.[CH2:2]=[O:3]
broken N1-C2, O3-H5; formed C4-H5
barrier 35.1 ± 0.8 kcal/mol

C=NC(C)[N:1](/C(C)=C\C)[CH2:2][OH:3]>>C=NC(C)[NH:1]/C(C)=C\C.[CH2:2]=[O:3]
broken N1-C2, O3-H4; formed N1-H4
barrier 42.4 ± 0.8 kcal/mol

C/C=C(/C)N(C[OH:3])C(C)[N:2]=[CH2:1]>>C/C=C(/C)N1C[O:3][CH2:1][NH:2]C1C
broken O3-H4; formed C1-O3, N2-H4
barrier 55.8 ± 0.8 kcal/mol

C/C=C(/C)N(CO)[CH:3](C)[N:2]=[CH2:1]>>C/C=C(/C)N(CO)[CH2:3]C.[CH:1]#[N:2]
broken C1-H4, N2-C3; formed C3-H4
barrier 72.2 ± 2.1 kcal/mol

---

CC1=[CH:4]CCCS[P:3]1[CH:2]=C=[CH2:1]>>CC1=[P:3]SCCC[CH:4]1[CH2:1]C#[CH:2]
broken C2-P3; formed C1-C4
barrier 35.0 ± 0.8 kcal/mol

C=[C:1]=C[P:2]1C(C)=CCC[CH2:4][S:3]1>>C=[CH:1]/C=[P:2]\C(C)=C/CC[CH:4]=[S:3]
broken P2-S3, C4-H5; formed C1-H5
barrier 42.6 ± 0.8 kcal/mol

C=C=CP1S[CH2:1][CH2:2][CH2:3]C=[C:4]1C>>C=C=CP(S[CH:1]=[CH2:2])[CH:4](C)C=[CH2:3]
broken C1-H5, C2-C3; formed C4-H5
barrier 63.4 ± 0.8 kcal/mol